Calculated reactions and barriers (gas phase, no zero-point energy; products apart; machine-learned potential, ±0.8 kcal/mol)

CS(=O)[CH:2](C=[CH2:1])[S:3]/C=[CH:4]/CC(=O)O>>CS(=O)/[CH:2]=C/[CH2:1][CH:4](C=[S:3])CC(=O)O
broken C2-S3; formed C1-C4
Ea = 25.3 kcal/mol, ΔE -2.8 kcal/mol

C=CC(S/C=C/CC(=O)O)S([CH3:1])=[O:2]>>C=CC(S/C=C/CC(=O)O)[S+]([CH2-:1])[OH:2]
broken C1-H3; formed O2-H3
Ea = 53.6 kcal/mol, ΔE 27.0 kcal/mol

C=CC(S/[CH:1]=[CH:2]/CC(=O)O)S([CH3:3])=[O:4]>>C=CC1S[CH2:1][CH:2](CC(=O)O)[O:4][S+]1[CH2-:3]
broken C3-H5; formed C1-H5, C2-O4
Ea = 64.4 kcal/mol, ΔE 12.7 kcal/mol

CS(=O)[CH:2](C=[CH2:1])S/C=C/CC(=O)O>>CS(=O)/[C:2](=C/[CH3:1])S/C=C/CC(=O)O
broken C2-H3; formed C1-H3
Ea = 83.9 kcal/mol, ΔE -6.5 kcal/mol

C1=C([NH:3][CH2:2][Cl:1])CSNC1>>C1=C([N:3]=[CH2:2])CSNC1.[ClH:1]
broken Cl1-C2, N3-H4; formed Cl1-H4
Ea = 29.3 kcal/mol, ΔE 18.9 kcal/mol

ClCNC1=CC[NH:1][S:2][CH2:3]1>>ClCN/C(=C/C[NH2:1])[CH:3]=[S:2]
broken N1-S2, C3-H4; formed N1-H4
Ea = 59.6 kcal/mol, ΔE 4.3 kcal/mol

ClC[NH:1]C1=[CH:2]CNSC1>>ClC/[N:1]=C1\CSNC[CH2:2]1
broken N1-H3; formed C2-H3
Ea = 66.6 kcal/mol, ΔE -0.2 kcal/mol

ClC[NH:1]C1=CCN[S:2]C1>>ClC[N-:1]C1=CCN[SH+:2]C1
broken N1-H3; formed S2-H3
Ea = 74.9 kcal/mol, ΔE 67.0 kcal/mol